Substituent effects on [R]C=CSC(Br)C=C, calculated (gas phase, no zero-point energy; products apart; lowest routes found)

R = trimethylsilyl: C=CC(Br)S/C=C/[Si](C)(C)C → C/C=C/Br.C[Si](C)(C)C=C=S

| R | barrier (eV) | reaction energy (eV) |
|---|---|---|
| H | 2.02 ± 0.02 | 0.85 ± 0.02 |
| 2-thienyl | 2.10 ± 0.04 | 0.94 ± 0.04 |
| trimethylsilyl | 2.05 ± 0.03 | 0.61 ± 0.03 |
| methylsulfinyl | 2.01 ± 0.03 | 0.92 ± 0.03 |
| 4-(trifluoromethyl)phenyl | 2.09 ± 0.05 | 0.89 ± 0.05 |
| methylthio | 2.03 ± 0.03 | 0.98 ± 0.03 |